Calculated start, saddle point and product (gas phase, electronic energies; machine-learned potential, ±0.6 kcal/mol)

C=CNC(C=C)CC → CC/C=C/CCC=N ([3,3] sigmatropic shift)

Reactant (Å):
C 1.249 2.864 1.214
C 0.656 1.994 0.389
N 1.219 0.813 -0.082
C 0.366 -0.365 -0.272
C -0.134 -0.908 1.036
C 0.136 -2.131 1.492
C -0.778 -0.066 -1.240
C -1.438 -1.337 -1.753
H 2.224 2.669 1.639
H 0.771 3.802 1.443
H -0.319 2.220 -0.023
H 2.064 0.577 0.418
H 1.000 -1.123 -0.738
H -0.735 -0.227 1.631
H -0.234 -2.475 2.447
H 0.738 -2.821 0.914
H -1.528 0.558 -0.749
H -0.371 0.512 -2.071
H -2.242 -1.106 -2.449
H -1.855 -1.922 -0.935
H -0.713 -1.964 -2.274

Transition state (Å), 41.1 kcal/mol above it:
C 1.379 1.523 1.911
C 0.714 1.947 0.777
N 0.933 1.503 -0.459
C 0.020 -0.427 -0.503
C -0.442 -0.553 0.805
C 0.417 -0.618 1.882
C -0.916 -0.315 -1.665
C -1.397 -1.687 -2.135
H 2.349 1.054 1.818
H 1.134 1.944 2.875
H -0.208 2.506 0.912
H 1.848 1.051 -0.473
H 0.999 -0.843 -0.719
H -1.479 -0.294 0.993
H 0.037 -0.642 2.892
H 1.424 -0.984 1.740
H -1.768 0.302 -1.375
H -0.411 0.206 -2.477
H -2.058 -1.592 -2.996
H -1.940 -2.201 -1.343
H -0.556 -2.316 -2.425

Product (Å), at -8.3 kcal/mol:
C 1.430 1.370 1.565
C 1.715 2.164 0.324
N 2.775 2.815 0.056
C -0.478 -0.736 -0.649
C -0.293 -0.167 0.542
C 1.023 -0.076 1.253
C -1.798 -0.851 -1.344
C -2.244 -2.305 -1.487
H 2.310 1.387 2.211
H 0.614 1.854 2.111
H 0.928 2.171 -0.429
H 3.439 2.734 0.828
H 0.378 -1.177 -1.155
H -1.146 0.273 1.051
H 0.963 -0.623 2.197
H 1.799 -0.556 0.654
H -2.548 -0.284 -0.791
H -1.725 -0.400 -2.337
H -3.182 -2.376 -2.037
H -2.386 -2.759 -0.507
H -1.496 -2.891 -2.020

Bond lengths, start to saddle to product (Å; atoms in order): N3–C4 1.47, 2.14, 4.87; C1–C6 5.13, 2.35, 1.54